Loss of water, calculated reaction energy (gas phase, electronic energies; products apart; closed-shell steps only; from a machine-learned potential)

reaction energy in kcal/mol
- C#CCCC(O)C=O → C#CC/C=C/C=O.O: 12.4 ± 0.3
- N[C@H]1[C@H](O)[C@@H]1CO → C=C1[C@@H](N)[C@@H]1O.O: 25.5 ± 0.5
- O=CC(CF)CCCO → C=CCC(C=O)CF.O: 10.9 ± 0.6
- O=CCCCC(=O)O → O.O=C=CCCC=O: 38.8 ± 0.3
- C/C=C1/C[C@H](N)C[C@H]1O → C=CC1=CCC(N)C1.O: 9.0 ± 0.6
- CCN(C#COC)C(=N)O → CCN(C#N)C#COC.O: 22.6 ± 0.7
- CC(C)CC(O)C=O → CC(C)CC=C=O.O: 13.9 ± 0.3
- CN(C(=O)CNO)C1=C(O)C1 → CN(C(=O)C=N)C1=C(O)C1.O: -22.0 ± 0.8
- CC(=O)CCC(C=O)CC(=O)O → CC(=O)CCC(C=O)C=C=O.O: 37.9 ± 0.5
- CC(C)CC(C=O)CO → C=C(C=O)CC(C)C.O: 8.1 ± 0.4
- O=CC(CO)CCO → C=CC(C=O)CO.O: 10.9 ± 0.3
- CC[C@](O)(S)[C@@H](O)F → CC[C@@]1(S)O[C@H]1F.O: 31.8 ± 0.6
- CC(O)=C(CO)CO → C=C(O)C(=C)CO.O: 13.4 ± 0.3
- O=C(O)N(O)NBr → O.O=C(O)/N=N\Br: -22.4 ± 0.5
- O=CC(Br)CCC(=O)O → O.O=C=CCC(Br)C=O: 39.0 ± 0.6
- CC(C=O)CO → C=C(C)C=O.O: 8.4 ± 0.2
- O=CC(CO)CC(F)F → C=C(C=O)CC(F)F.O: 8.2 ± 0.6
- C/C=C/OCCO → C=CO/C=C/C.O: 12.0 ± 0.3
- C=C(O)C(C)C(N)N → C=C=C(C)C(N)N.O: 31.9 ± 0.6
- C=C1/C(=N/C)[C@H](Br)N(O)[Si@@H]1N → C=C1/C(=N/C)C(Br)=N[SiH]1N.O: -19.0 ± 0.8
- OC(O)=C1NCCO1 → O.O=C=C1NCCO1: 24.6 ± 0.6
- C=C(O)C(C)=S → C#CC(C)=S.O: 37.0 ± 0.4
- C=C[C@](C)(F)[C@H](C)[C@@H](N)CO → C=C[C@](C)(F)[C@H](C)C(=C)N.O: 6.8 ± 0.8
- OCNC1(O)CC1 → C=NC1(O)CC1.O: 13.8 ± 0.5
- O=CC(CO)CC(=O)O → O.O=C=CC(C=O)CO: 38.3 ± 0.4